Calculated reaction energies (electronic energies, gas phase; from a machine-learned potential, ±0.01 eV)

C=CC1=CCC1

| product | reaction energy (eV) |
|---|---|
| C=CC(=C)C=C | -0.26 |
| C1=C2CCC2C1 | +1.42 |
| CC=C1[C@H]2C[C@H]12 | +1.13 |
| C/C=C1\C=CC1 | +0.10 |
| C=C=C=CCC | +0.63 |